Calculated reactions, lowest barriers found (gas phase, electronic energies; products apart; closed-shell steps only)

{"reactant": "C/C=C\\C(C)(CC)CC", "reactions_kj_mol": [{"product": "C=C.CC/C=C(\\C)CC", "barrier": 259, "reaction_energy": 89, "error": 2, "type": "loss of ethylene"}, {"product": "C.C=CC=C(CC)CC", "barrier": 342, "reaction_energy": 52, "error": 2, "type": "loss of methane"}]}

{"reactant": "C=C(C)ON1CC1(F)C(C)=O", "reactions_kj_mol": [{"product": "CC(=O)C1(F)C=N1.CC(C)=O", "barrier": 133, "reaction_energy": -95, "error": 3, "type": "loss of acetone"}, {"product": "CC(=O)CN1CC1(F)C(C)=O", "barrier": 146, "reaction_energy": -181, "error": 9, "type": "[1,3] shift of a group"}, {"product": "C=NC(F)(CC(C)=O)C(C)=O", "barrier": 196, "reaction_energy": -257, "error": 3}, {"product": "CC(=O)CC/N=C(\\F)C(C)=O", "barrier": 196, "reaction_energy": -278, "error": 4}, {"product": "C=C(C)O/N=C/C(F)=C(/C)O", "barrier": 216, "reaction_energy": -35, "error": 9}]}